Loss of ethylene, calculated (gas phase, no zero-point energy; closed-shell steps only)

barrier in kcal/mol
C=C=C(Br)N(C)CC → C=C.C=C/C(Br)=N\C: 50 ± 1
CCSC(=S)C(C)(O)OC → C=C.COC(C)(O)C(=S)S: 52 ± 1
CCC(C)C(=O)C#CCON → C/C=C(/O)C#CCON.C=C: 59 ± 1
C#CC(C)(CC)CCCl → C=C.C=C=C(C)CCCl: 60 ± 1
CCN(/C(N)=N/C)C(C)F → C=C.CN/C(N)=N\C(C)F: 61 ± 1
CCC(C)(Cl)C=N → C/C(Cl)=C/N.C=C: 63 ± 1
CCN(C)C(N)N=O → C=C.CNC(N)N=O: 70 ± 1
O=C(F)CCCl → C=C.O=C(F)Cl: 74 ± 1
CCC1(S)C=C(OC)OC1 → C=C.COC1C=C(S)CO1: 75 ± 1
CCSCC(=O)C(F)SC → C=C.CSC(F)C(=O)CS: 76 ± 1
CCC[C@@H](F)[C@@H](C)CC → C=C.CC[C@H](C)[C@@H](C)F: 97 ± 2
CCC(=O)F → C=C.O=CF: 108 ± 2